Isomers, calculated energies in kcal/mol (gas phase, electronic energies; best shapes found)

isomer,energy
N/N=C/C=C\C(O)=S,0
NN1CC=CC(=O)S1,4 ± 1
N=NC/C=C\C(O)=S,13 ± 1
NC1C=C([O-])[S+]=NC1,29 ± 2
NN(S)/C=C\C=C=O,31 ± 1
C=C/C=C(/[O-])SN=[NH2+],48 ± 1